[R]C=C=C with cyanomethanide (hydrogen transfer between molecules): calculated barriers against R (electronic energies, gas phase; relative to the pair in contact; products in contact; lowest routes found; ±0.6 kcal/mol)

R = chloro: C=C=CCl.[CH2-]C#N → CC#N.[CH-]=C=CCl

R,barrier / kcal/mol,reaction energy / kcal/mol
trifluoromethoxy,4.6,-9.2
chloro,5.1,-7.5
isopropenyl,5.8,-9.7
oxiranyl,8.7,-5.0
H,9.3,0.1
methylthio,9.8,-4.4
methoxy,12.6,3.8
ethyl,12.9,3.6
hydroxymethyl,16.4,3.8
amino,20.7,11.7